Calculated reactions, lowest barriers found (electronic energies, gas phase; relative to separate molecules; products apart, ions in contact; closed-shell steps only)

From CC(C)N(C)CC[SiH3]
1. C=CC.CNCC[SiH3]; barrier 293 ± 2 kJ/mol; reaction energy 86 ± 2 kJ/mol

From C=CC(S)=C=O.C[C@@H]1S[C@H]1O
1. C=C[C@@]1(S)C(=O)S[C@@H](C)[C@@H]1O; barrier 103 ± 3 kJ/mol; reaction energy -202 ± 3 kJ/mol
2. C=C/C(S)=C/[O-].CC1[S+]=C1O; barrier 222 ± 9 kJ/mol; reaction energy 189 ± 9 kJ/mol
3. C/C=C(/S)C(=O)C[C@@H]1S[C@H]1O; barrier 231 ± 3 kJ/mol; reaction energy -109 ± 3 kJ/mol
4. C/C=C(/S)C(=O)[C@@]1(C)S[C@H]1O; barrier 245 ± 3 kJ/mol; reaction energy -126 ± 3 kJ/mol

From C[C@@H]1CCN[C@@H]1SS
1. CC1CC[NH+]([S-])C1S; barrier 239 ± 2 kJ/mol; reaction energy 112 ± 2 kJ/mol
2. CC1=CNCC1.SS; barrier 320 ± 2 kJ/mol; reaction energy 97 ± 2 kJ/mol
3. C[C@@H]1[CH-]C[NH2+][C@@H]1SS; barrier 348 ± 2 kJ/mol; reaction energy 328 ± 2 kJ/mol

From NCSCC1(CN)C=CO1
1. NCSC/C(=C/C=O)CN; barrier 116 ± 3 kJ/mol; reaction energy -90 ± 3 kJ/mol
2. NCSC/C(=C\C=O)CN; barrier 119 ± 3 kJ/mol; reaction energy -92 ± 3 kJ/mol
3. C=N.NCC1(CS)C=CO1; barrier 240 ± 3 kJ/mol; reaction energy 89 ± 3 kJ/mol
4. C=N.NCSCC1=CCO1; barrier 264 ± 3 kJ/mol; reaction energy 104 ± 3 kJ/mol
5. C#C.NCSCC(=O)CN; barrier 310 ± 3 kJ/mol; reaction energy 65 ± 3 kJ/mol

From N=C1CCC=CC1S
1. N=C1C=CC=CC1.S; barrier 211 ± 2 kJ/mol; reaction energy 64 ± 2 kJ/mol
2. NC1=C(S)C=CCC1; barrier 256 ± 2 kJ/mol; reaction energy -14 ± 2 kJ/mol
3. N=CCC/C=C\C=S; barrier 374 ± 2 kJ/mol; reaction energy 85 ± 2 kJ/mol
4. CC/C=C\C(S)C#N; barrier 428 ± 2 kJ/mol; reaction energy 39 ± 2 kJ/mol

From ONC1(F)CNPS1
1. F.[O-]/[NH+]=C1\CNPS1; barrier 97 ± 2 kJ/mol; reaction energy 54 ± 2 kJ/mol
2. F.O/N=C1/CNPS1; barrier 137 ± 2 kJ/mol; reaction energy -2 ± 2 kJ/mol
3. F.O/N=C1\CNPS1; barrier 175 ± 2 kJ/mol; reaction energy 7 ± 2 kJ/mol
4. O/N=C(\F)CNPS; barrier 212 ± 3 kJ/mol; reaction energy 20 ± 2 kJ/mol
5. ONC(=S)CNPF; barrier 226 ± 2 kJ/mol; reaction energy -64 ± 2 kJ/mol
6. O/N=C(/F)CNPS; barrier 237 ± 3 kJ/mol; reaction energy 27 ± 2 kJ/mol

From C=C[C@@]1(C2=[S+][BH2-]2)CC[C@H]1F
1. F[C@@H]1CC[C@]12CCBC2=S; barrier 56 ± 3 kJ/mol; reaction energy -89 ± 3 kJ/mol
2. C/C=C(\C/C=C/F)C1=[S+][BH2-]1; barrier 187 ± 3 kJ/mol; reaction energy -39 ± 3 kJ/mol
3. C=CC1(C2=[S+][BH2-]2)C=CC1.F; barrier 283 ± 3 kJ/mol; reaction energy 76 ± 3 kJ/mol

From O=C1OCOCC1CO
1. C=O.OC1=CCOCO1; barrier 189 ± 2 kJ/mol; reaction energy 163 ± 2 kJ/mol
2. C=C1COCOC1=O.O; barrier 271 ± 2 kJ/mol; reaction energy 54 ± 2 kJ/mol
3. O=COCC(C=O)CO; barrier 280 ± 2 kJ/mol; reaction energy 15 ± 2 kJ/mol
4. C=CCO.C=O.O=C=O; barrier 286 ± 2 kJ/mol; reaction energy 74 ± 2 kJ/mol
5. OCC1=C(O)OCOC1; barrier 295 ± 2 kJ/mol; reaction energy 77 ± 2 kJ/mol
6. O[C@@]12OCOC[C@H]1CO2; barrier 304 ± 2 kJ/mol; reaction energy 169 ± 2 kJ/mol
7. C=C(CO)C(=O)OCO; barrier 312 ± 2 kJ/mol; reaction energy 9 ± 2 kJ/mol
8. O=C=C(CO)COCO; barrier 328 ± 2 kJ/mol; reaction energy 136 ± 2 kJ/mol
9. C=O.O=C1CCOCO1; barrier 408 ± 2 kJ/mol; reaction energy 89 ± 2 kJ/mol

From C/C=C/C(=C=N)C(C)C
1. CC(C)C1=CC(C)C1=N; barrier 143 ± 3 kJ/mol; reaction energy -18 ± 3 kJ/mol
2. CC/C=C(\C#N)C(C)C; barrier 158 ± 3 kJ/mol; reaction energy -117 ± 3 kJ/mol
3. CC1C=C(C(C)C)[C]N1; barrier 168 ± 3 kJ/mol; reaction energy 34 ± 3 kJ/mol
4. C/C=C/C1(C(C)C)C=N1; barrier 256 ± 3 kJ/mol; reaction energy 69 ± 3 kJ/mol
5. C.C/C=C(C#N)/C=C/C; barrier 330 ± 3 kJ/mol; reaction energy -46 ± 3 kJ/mol

From C=C/C(=C\P)OC(C)=S
1. C/C=C(\C=P)OC(C)=S; barrier 111 ± 3 kJ/mol; reaction energy -17 ± 3 kJ/mol
2. CC(=O)SCC=C=CP; barrier 177 ± 3 kJ/mol; reaction energy -6 ± 3 kJ/mol
3. C=C=S.C=CC(=O)CP; barrier 262 ± 3 kJ/mol; reaction energy 79 ± 3 kJ/mol

From C=CN(CCC)N(C)CN
1. C=CN(CCC)NC.C=N; barrier 249 ± 3 kJ/mol; reaction energy 88 ± 3 kJ/mol

From BC(C)N=C.CCc1c[nH]nn1
1. C=N[C@@H](C)B[C@H]1NN=N[C@@H]1CC; barrier 45 ± 4 kJ/mol; reaction energy -29 ± 4 kJ/mol